Calculated start, saddle point and product (gas phase, electronic energies; ±3 kJ/mol)

CCN(C1=C(O)C1)C(N)O → CCN(C=O)C1=C(O)C1.N (loss of ammonia)

Start (Å)
C 0.26 0.18 2.24
C 1.15 0.00 1.02
N 0.44 -0.15 -0.25
C -0.33 0.96 -0.57
C -1.32 1.48 -1.22
O -2.36 1.31 -2.04
C -0.26 2.46 -0.82
C -0.30 -1.40 -0.40
N 0.61 -2.51 -0.49
O -1.10 -1.33 -1.56
H 0.86 0.37 3.13
H -0.41 1.03 2.10
H -0.35 -0.70 2.44
H 1.80 0.87 0.91
H 1.80 -0.86 1.15
H -2.41 0.35 -2.17
H 0.42 2.85 -1.57
H -0.44 3.15 0.00
H -1.00 -1.55 0.43
H 0.53 -3.16 0.27
H 1.56 -2.19 -0.59
H -0.61 -1.82 -2.23

Saddle point (Å), 145 kJ/mol above the start
C 0.05 0.19 2.42
C 1.00 -0.02 1.24
N 0.34 -0.07 -0.07
C -0.34 1.07 -0.44
C -1.26 1.53 -1.23
O -2.20 1.21 -2.12
C -0.14 2.48 -0.99
C -0.38 -1.30 -0.34
N 0.62 -2.31 -0.95
O -1.22 -1.27 -1.40
H 0.62 0.27 3.35
H -0.52 1.11 2.28
H -0.65 -0.63 2.52
H 1.72 0.80 1.20
H 1.57 -0.94 1.37
H -2.19 0.23 -2.09
H 0.59 2.64 -1.79
H -0.25 3.33 -0.33
H -0.79 -1.74 0.58
H 0.63 -3.23 -0.53
H 1.56 -1.93 -1.06
H -0.21 -2.09 -1.80

Product (Å), -47 kJ/mol from the start
C 0.04 0.37 2.48
C 0.64 -0.03 1.14
N -0.34 0.03 0.06
C -0.82 1.25 -0.39
C -1.64 1.79 -1.23
O -2.61 1.63 -2.13
C -0.45 2.64 -0.89
C -0.96 -1.09 -0.40
N 1.87 -2.88 -0.81
O -1.84 -1.08 -1.25
H 0.80 0.35 3.26
H -0.38 1.37 2.43
H -0.75 -0.32 2.76
H 1.46 0.64 0.88
H 1.04 -1.04 1.15
H -2.77 0.67 -2.12
H 0.34 2.76 -1.63
H -0.55 3.48 -0.21
H -0.57 -2.00 0.05
H 2.01 -3.87 -0.64
H 2.78 -2.52 -1.08
H 1.28 -2.82 -1.64

Bond lengths, start to saddle to product (Å; atoms in order): C8–N9 1.43, 1.55, 3.38; O10–H22 0.96, 1.36, 3.60; N9–H22 2.24, 1.21, 1.01